Lowest calculated barriers found (electronic energies, gas phase; products apart; from a machine-learned potential)

CCC(C)N(CF)SC#N
  CCC(C)/N=C/F.N=C=S   ΔE -1.7 ± 0.7 kcal/mol   activation energy 48.1 ± 0.7 kcal/mol
  CCC(C)/N=C\F.N=C=S   ΔE -2.1 ± 0.7 kcal/mol   activation energy 51.5 ± 0.7 kcal/mol
  C/C=C\C.N#CSNCF   ΔE +21.4 ± 0.7 kcal/mol   activation energy 76.9 ± 0.7 kcal/mol
  CCC1CC(=N)SN1CF   ΔE -7.3 ± 0.7 kcal/mol   activation energy 90.8 ± 0.7 kcal/mol

O=C(O)C1C=CCC1
  C1=CCCC1.O=C=O   ΔE -3.6 ± 0.3 kcal/mol   activation energy 48.9 ± 0.3 kcal/mol
  C1=CCC=C1.O=CO   ΔE +24.9 ± 0.3 kcal/mol   activation energy 64.4 ± 0.4 kcal/mol
  OC(O)=C1C=CCC1   ΔE +22.1 ± 0.3 kcal/mol   activation energy 75.1 ± 0.4 kcal/mol
  O=C1O[C@@H]2CC[C@H]1C2   ΔE -2.6 ± 0.3 kcal/mol   activation energy 75.3 ± 0.3 kcal/mol
  O.O=C=C1C=CCC1   ΔE +36.4 ± 0.3 kcal/mol   activation energy 79.0 ± 0.4 kcal/mol
  C1=CCC=C1.O[C]O   ΔE +67.4 ± 0.3 kcal/mol   activation energy 83.5 ± 0.4 kcal/mol